[R]CSSCC#N: computed barriers against R (electronic energies, gas phase; products apart; closed-shell steps only; lowest routes found; from a machine-learned potential, ±0.03 eV)

R = vinyl: C=CCSSCC#N → C=CCS.N#CC=S

barrier, reaction energy (eV)
- H  2.68  1.43
- vinyl  2.71  1.46
- dimethylphosphino  2.72  1.44
- 2-hydroxyethyl  2.75  1.45
- mercapto  2.80  1.46
- carboxy  2.86  1.41